Calculated reactions, lowest barriers found (gas phase, no zero-point energy; reactants and products apart; closed-shell steps only)

C=C.C=CC(=C)OC
- COC1=CCCCC1: barrier 25 ± 1 kcal/mol, energy change -45 ± 1 kcal/mol
- C=C=C(CCC)OC: barrier 45 ± 1 kcal/mol, energy change -10 ± 1 kcal/mol
- C=CC(=C)CCOC: barrier 73 ± 2 kcal/mol, energy change -21 ± 1 kcal/mol

CC#CCC(S)CN
- C=C=CC.NCC=S: barrier 45 ± 1 kcal/mol, energy change 28 ± 1 kcal/mol
- C=C(S)CC#CC.N: barrier 67 ± 1 kcal/mol, energy change 15 ± 1 kcal/mol
- CC#CCC=S.CN: barrier 77 ± 1 kcal/mol, energy change 27 ± 1 kcal/mol
- CC1=CCC(S)CN1: barrier 84 ± 2 kcal/mol, energy change -31 ± 1 kcal/mol

C=C.O=[O+][O-]
- C1COOO1: barrier 4 ± 1 kcal/mol, energy change -55 ± 1 kcal/mol
- C=COOO: barrier 33 ± 2 kcal/mol, energy change -46 ± 1 kcal/mol

CC(C)(CO)C(O)S
- CC(C)(C=S)CO.O: barrier 42 ± 1 kcal/mol, energy change 11 ± 1 kcal/mol
- CC(C)(C=O)CO.S: barrier 47 ± 1 kcal/mol, energy change 10 ± 1 kcal/mol
- CC(C)CO.OC=S: barrier 75 ± 1 kcal/mol, energy change 12 ± 1 kcal/mol
- CC(C)CO.O=CS: barrier 91 ± 1 kcal/mol, energy change 11 ± 1 kcal/mol
- C=O.CC(C)C(O)S: barrier 96 ± 1 kcal/mol, energy change 20 ± 1 kcal/mol
- CC[C@@](C)(O)[C@@H](O)S: barrier 102 ± 1 kcal/mol, energy change -3 ± 1 kcal/mol

C=C.O=[N+]([O-])O
- ON1OCCO1: barrier 29 ± 1 kcal/mol, energy change -9 ± 1 kcal/mol
- CCO[N+](=O)[O-]: barrier 30 ± 1 kcal/mol, energy change -20 ± 1 kcal/mol
- O=[N+]([O-])CCO: barrier 53 ± 1 kcal/mol, energy change -45 ± 1 kcal/mol

C=C(CN=C=O)C(C)=O
- CC(=O)/C(C)=C\N=C=O: barrier 76 ± 1 kcal/mol, energy change -3 ± 1 kcal/mol
- C=C(/C=N/C=O)C(C)=O: barrier 85 ± 1 kcal/mol, energy change 17 ± 1 kcal/mol

O=NC1=CC1C(=O)CF
- O=[N+]=C=C/C=C(\[O-])CF: barrier 18 ± 1 kcal/mol, energy change -45 ± 1 kcal/mol
- O=C1[C@@H](F)[C@@H]2/C(=N\O)[C@H]12: barrier 63 ± 1 kcal/mol, energy change -26 ± 1 kcal/mol
- O=NC1=CC1/C(O)=C\F: barrier 69 ± 1 kcal/mol, energy change 13 ± 1 kcal/mol

C=CCCO.Oc1ccccc1
- OCC[C@@H]1C[C@H]2C=C[C@@H]1C=C2O: barrier 37 ± 1 kcal/mol, energy change 3 ± 1 kcal/mol
- C[C@@H](CCO)[C@@H]1C=CC=CC1=O: barrier 37 ± 1 kcal/mol, energy change -4 ± 1 kcal/mol
- OCC[C@@H]1C[C@@H]2C=C[C@H]1C=C2O: barrier 38 ± 1 kcal/mol, energy change 3 ± 1 kcal/mol
- OCCCCOc1ccccc1: barrier 54 ± 1 kcal/mol, energy change -14 ± 1 kcal/mol
- OC/C=C\C[C@@H]1C=CC=C[C@H]1O: barrier 56 ± 1 kcal/mol, energy change 13 ± 1 kcal/mol
- OC/C=C/C[C@@H]1C=CC=C[C@H]1O: barrier 60 ± 1 kcal/mol, energy change 14 ± 1 kcal/mol
- C=CC[C@@H](O)[C@H]1C=C[C@H](O)C=C1: barrier 86 ± 1 kcal/mol, energy change 13 ± 1 kcal/mol